Isomers by computed energy, kcal/mol (gas phase, no zero-point energy; best shapes found; ±0.6 kcal/mol)

OCCC1=NCCC1Cl < OCC[C@@H]1N=CC[C@@H]1Cl < C/C=N/C(=C/Cl)CCO < C=C/N=C(/CCl)CCO < C=CN/C(=C/Cl)CCO
0.0, 3.8, 22.0, 24.2, 25.0

CNC(=N)SCC=O < CNC1=NOCCS1 < C/N=C1/NOCCS1 < C=CS/C(=N\C)NO < CN=C=NOCCS
0.0, 33.1, 38.3, 49.1, 59.9